Calculated reaction path (gas phase, no zero-point energy; ±0.4 kcal/mol)

CCC1(C)OC(O)=C1OC → CC/C(C)=C(/OC)C(=O)O (ring opening)

Reactant (Å):
C 2.0 1.5 -0.5
C 0.5 1.5 -1.0
C -0.1 0.1 -0.9
C 0.5 -1.0 -1.8
O -1.6 0.2 -1.1
C -1.7 -0.2 0.2
O -2.9 -0.3 0.8
C -0.4 -0.4 0.5
O 0.3 -0.7 1.6
C -0.4 -1.2 2.7
H 2.6 0.9 -1.1
H 2.4 2.5 -0.5
H 2.1 1.1 0.5
H 0.5 1.8 -2.0
H -0.1 2.2 -0.4
H 0.5 -0.6 -2.8
H 1.5 -1.2 -1.4
H -0.1 -1.8 -1.7
H -3.6 -0.5 0.1
H 0.3 -1.5 3.4
H -1.1 -0.5 3.0
H -0.9 -2.1 2.3

Transition state (Å), 21.6 kcal/mol above it:
C 1.9 1.8 -0.7
C 0.4 1.5 -1.1
C 0.1 0.1 -0.7
C 0.8 -1.0 -1.5
O -1.9 0.3 -0.9
C -1.7 0.0 0.3
O -2.8 0.1 1.2
C -0.4 -0.2 0.6
O 0.3 -0.9 1.6
C -0.5 -1.7 2.4
H 2.6 1.2 -1.3
H 2.1 2.8 -1.0
H 2.0 1.6 0.3
H 0.3 1.6 -2.2
H -0.3 2.1 -0.6
H 1.2 -0.7 -2.4
H 1.7 -1.4 -0.8
H 0.2 -1.9 -1.6
H -3.6 0.2 0.6
H 0.1 -2.3 3.0
H -1.3 -1.2 3.0
H -1.1 -2.4 1.7

Product (Å), at -38.9 kcal/mol:
C 1.6 2.1 -1.1
C 0.4 1.2 -1.3
C 0.4 -0.0 -0.5
C 1.5 -1.0 -0.7
O -2.1 1.5 0.3
C -1.6 0.6 0.9
O -2.0 0.3 2.2
C -0.5 -0.3 0.5
O -0.2 -1.4 1.3
C -1.2 -2.4 1.2
H 2.5 1.6 -1.3
H 1.6 3.0 -1.7
H 1.6 2.4 -0.0
H 0.4 0.9 -2.4
H -0.5 1.8 -1.2
H 1.8 -1.0 -1.8
H 2.4 -0.7 -0.2
H 1.3 -2.0 -0.4
H -2.7 1.0 2.4
H -1.0 -3.2 1.9
H -2.2 -2.0 1.5
H -1.3 -2.8 0.2

Bond lengths, start to saddle to product (Å; atoms in order): C3-O5 1.50, 2.02, 3.01